Loss of hydrogen fluoride: 6 computed examples (gas phase, electronic energies; products apart; closed-shell steps only; ±0.6 kcal/mol)

barrier, reaction energy in kcal/mol
C=C(CC(F)F)C1CO1>>C=C(/C=C/F)C1CO1.F  69.0  19.3
CC=C=C(F)CSC>>CC=C=C=CSC.F  68.5  16.5
O=C1N=C(F)CCN1>>F.O=C1N=C=CCN1  86.5  60.1
C[C@]12CN=C[C@@]1(F)CN2>>CC12CN=CC1=CN2.F  74.5  30.1
CNC(F)N(C)N>>C/N=C/N(C)N.F  24.0  8.9
F[C@]12CC[C@@]1(Cl)CNC=N2>>ClC12CC=C1N=CNC2.F  72.8  21.2